Computed reactions and their energies (gas phase, electronic energies; relative to separate molecules; products apart, ions in contact; closed-shell steps only; from a machine-learned potential)

product, reaction energy (kcal/mol)

From C=CCCON(C)SC
C=CCC=O.CNSC	-22 ± 1
C=CCCO.C=NSC	-19 ± 1
C/N=[S+]/C.C=CCC[O-]	+40 ± 2
From C/C=C(\C)N=S.O=C1OC2=C1C2
C/C=C(\C)N([S-])C12CC1=[O+]C2=O	-50 ± 2